Calculated reactions and barriers (gas phase, electronic energies; reactants and products apart; closed-shell steps only)

CPC[CH:2]=[CH2:1].C[BH:3]C>>CPC[CH2:2][CH2:1][B:3](C)C
broken B3–H4; formed C1–B3, C2–H4
ΔE -31.5 ± 0.6 kcal/mol, barrier 2.0 ± 0.6 kcal/mol

CPC[CH:2]=[CH2:1].C[BH:3]C>>CPC[CH:2]([CH3:1])[B:3](C)C
broken B3–H4; formed C1–H4, C2–B3
ΔE -31.0 ± 0.6 kcal/mol, barrier 3.6 ± 0.6 kcal/mol

C=[CH:1]CPC.C[BH:2]C>>C=[C:1](CPC)[B:2](C)C.[H:3][H:4]
broken C1–H3, B2–H4; formed C1–B2, H3–H4
ΔE -0.2 ± 0.6 kcal/mol, barrier 28.6 ± 0.6 kcal/mol

C=C[CH2:1]PC.C[BH:2]C>>C=C[CH:1](PC)[B:2](C)C.[H:3][H:4]
broken C1–H3, B2–H4; formed C1–B2, H3–H4
ΔE 0.9 ± 0.6 kcal/mol, barrier 32.9 ± 0.6 kcal/mol

C=CCP[CH3:1].C[BH:3][CH3:2]>>C=CCP[CH2:1][BH:3]C.[CH4:2]
broken C1–H4, C2–B3; formed C1–B3, H4–C2
ΔE -5.5 ± 0.6 kcal/mol, barrier 37.4 ± 0.6 kcal/mol

---

FC1CN=[N:6]S1.N1[BH:1][C@@H:4]2[O:3][C@H:2]1[S:5]2>>FC1CN=[N+:6]([BH-:1](N[CH:2]=[S:5])[CH:4]=[O:3])S1
broken C2–O3, C4–S5; formed B1–N6
ΔE -42.3 ± 0.9 kcal/mol, barrier 13.6 ± 0.8 kcal/mol

---

N=CC([NH2:3])[CH:4]=O.O=C[C:1]1=[CH:2]NC1>>N=C[C@@H]1[NH2+:3][C@H:2]2NC[C@@:1]2(C=O)[C@H:4]1[O-]
formed C1–C4, C2–N3
ΔE 4.7 ± 0.9 kcal/mol, barrier 20.2 ± 0.9 kcal/mol

C(C1=[CH:2]NC1)=[O:1].N=CC(N)[CH:3]=O>>N=C[C@H](N)[C:3](=O)[C@H:2]1NC/C1=C/[OH:1]
broken C3–H4; formed O1–H4, C2–C3
ΔE -23.4 ± 0.8 kcal/mol, barrier 37.6 ± 0.9 kcal/mol

NC(C=O)[CH:4]=[NH:3].O=CC1=[CH:1]N[CH2:2]1>>N[C@H](C=O)[C@@H:4]([C@H:1]1N[CH:2]=C1C=O)[NH2:3]
broken C2–H5; formed C1–C4, H5–N3
ΔE -23.5 ± 0.8 kcal/mol, barrier 39.9 ± 0.8 kcal/mol

---

CC1CC(=S)NC[N:1]1[CH2:2][OH:3]>>CC1CC(=S)NC[NH:1]1.[CH2:2]=[O:3]
broken N1–C2, O3–H4; formed N1–H4
ΔE 16.9 ± 0.7 kcal/mol, barrier 42.4 ± 0.7 kcal/mol

CC1CC(=S)[NH:1]C[N:2]1CO>>CC1CC([S-])=[N:1]C[NH+:2]1CO
broken N1–H3; formed N2–H3
ΔE 31.7 ± 0.7 kcal/mol, barrier 60.1 ± 0.7 kcal/mol

CC1[CH2:1]C(=S)NC[N:2]1CO>>CC1[CH:1]=C([S-])NC[NH+:2]1CO
broken C1–H3; formed N2–H3
ΔE 45.1 ± 0.7 kcal/mol, barrier 63.1 ± 0.7 kcal/mol

OC[N:3]1CNC(=S)C[CH:2]1[CH3:1]>>OC[NH:3]CNC(=S)C[CH:2]=[CH2:1]
broken C1–H4, C2–N3; formed N3–H4
ΔE 17.5 ± 0.7 kcal/mol, barrier 74.2 ± 0.7 kcal/mol

CC1N(CO)C[NH:2]C(=S)[CH2:1]1>>CC1N(CO)C[NH2+:2]C([S-])=[CH:1]1
broken C1–H3; formed N2–H3
ΔE 32.9 ± 0.7 kcal/mol, barrier 83.6 ± 0.7 kcal/mol

---

C1SC[C:4]2=[CH:3]C12.C=[C:1]=C[CH2:2]Cl>>C=[C:1](/C=[CH:2]\Cl)[C@@H:3]1[C@H]2CSC[C@H:4]21
broken C2–H5; formed C1–C3, H5–C4
ΔE -75.8 ± 0.8 kcal/mol, barrier 13.9 ± 0.8 kcal/mol

---

BrC(/C=[CH:2]\Br)=[CH2:1].OCC(CO)[SH:3]>>OCC(CO)[S:3][CH2:1]/C(Br)=C\[CH2:2]Br
broken S3–H4; formed C1–S3, C2–H4
ΔE -22.5 ± 0.8 kcal/mol, barrier 36.6 ± 0.8 kcal/mol

Br/C=C\[C:2](Br)=[CH2:1].OCC(S)C[OH:3]>>OC[C@H](S)C[O:3][CH2:1][C@@H:2](Br)/C=C\Br
broken O3–H4; formed C1–O3, C2–H4
ΔE -15.0 ± 0.8 kcal/mol, barrier 55.8 ± 0.8 kcal/mol

C=C(Br)/[CH:1]=[CH:2]\Br.OCC(S)[CH2:3][OH:4]>>C=C(Br)[C@H:1]([C@H:2](Br)[OH:4])[CH2:3][C@H](S)CO
broken C3–O4; formed C1–C3, C2–O4
ΔE -28.2 ± 0.8 kcal/mol, barrier 75.1 ± 2.2 kcal/mol

Br/C=C\[C:2](Br)=[CH2:1].OC[CH:3](S)CO>>OC[C:3](S)(CO)[CH2:1][CH:2](Br)/C=C\Br
broken C3–H4; formed C1–C3, C2–H4
ΔE -23.8 ± 0.8 kcal/mol, barrier 82.3 ± 0.9 kcal/mol

Br/C=C\[C:2](Br)=[CH2:1].OCC(S)[CH2:3]O>>OC[C@@H](S)[C@H:3](O)[CH2:1][C@H:2](Br)/C=C\Br
broken C3–H4; formed C1–C3, C2–H4
ΔE -26.2 ± 0.8 kcal/mol, barrier 87.6 ± 0.9 kcal/mol

---

CO[C:1]1(C([NH2:2])=[O:3])C(C)=[N:4]1>>CO[C:1]1(C(C)=[NH:4])C(=[NH:2])[O:3]1
broken C1–N4, N2–H5; formed C1–O3, N4–H5
ΔE 18.3 ± 0.6 kcal/mol, barrier 37.9 ± 0.7 kcal/mol

COC1(C([NH2:1])=[O:2])N=C1C>>COC1(C(=[NH:1])[OH:2])N=C1C
broken N1–H3; formed O2–H3
ΔE 12.4 ± 0.6 kcal/mol, barrier 47.2 ± 0.6 kcal/mol

CO[C:1]1(C(=O)[NH2:2])C(C)=[N:3]1>>CO[C:1]1(C(C)=[NH:3])C(=O)[NH:2]1
broken C1–N3, N2–H4; formed C1–N2, N3–H4
ΔE 14.5 ± 0.6 kcal/mol, barrier 54.4 ± 0.6 kcal/mol

C[C:4]1=N[C:3]1(C(N)=O)[O:2][CH3:1]>>C[CH:4]1N=[C:3]1C(N)=O.[CH2:1]=[O:2]
broken C1–H5, O2–C3; formed C4–H5
ΔE 21.3 ± 0.7 kcal/mol, barrier 55.3 ± 0.6 kcal/mol

COC1(C(=O)[NH2:1])[N:2]=[C:3]1C>>CO[C@@]12C(=O)[NH:1][C@:3]1(C)[NH:2]2
broken N1–H4; formed N1–C3, N2–H4
ΔE 15.8 ± 0.6 kcal/mol, barrier 57.1 ± 0.6 kcal/mol

CC1=[N:4][C:3]1(C(N)=O)[O:2][CH3:1]>>CC1=[C:3](C(N)=O)[NH:4]1.[CH2:1]=[O:2]
broken C1–H5, O2–C3; formed N4–H5
ΔE 47.6 ± 0.6 kcal/mol, barrier 64.6 ± 0.6 kcal/mol

---

CC(Cl)[C:1](P[SH:3])=[O:2]>>C[C@H](Cl)[C@:1]1([OH:2])P[S:3]1
broken S3–H4; formed C1–S3, O2–H4
ΔE 4.2 ± 0.5 kcal/mol, barrier 36.7 ± 0.5 kcal/mol

CC(Cl)C(=[O:1])[PH:2]S>>CC(Cl)/C([OH:1])=[P:2]\S
broken P2–H3; formed O1–H3
ΔE 6.2 ± 0.5 kcal/mol, barrier 47.5 ± 0.5 kcal/mol

CC(Cl)[C:1](=[O:2])[PH:3]S>>C[C@H](Cl)[C@@H:1]1[O:2][P:3]1S
broken P3–H4; formed C1–H4, O2–P3
ΔE -0.9 ± 0.5 kcal/mol, barrier 56.7 ± 2.1 kcal/mol

C[CH:1]([Cl:2])[C:3](=O)[PH:4]S>>C[CH:1]([C:3](=O)[Cl:2])[PH:4]S
broken C1–Cl2, C3–P4; formed C1–P4, Cl2–C3
ΔE -8.2 ± 0.5 kcal/mol, barrier 61.0 ± 0.5 kcal/mol

O=C(PS)[CH:2]([CH3:1])[Cl:3]>>O=C(PS)[CH:2]=[CH2:1].[ClH:3]
broken C1–H4, C2–Cl3; formed Cl3–H4
ΔE 19.2 ± 0.5 kcal/mol, barrier 62.7 ± 0.5 kcal/mol

C[CH:1](Cl)C(PS)=[O:2]>>C/[C:1](Cl)=C(/PS)[OH:2]
broken C1–H3; formed O2–H3
ΔE 6.9 ± 0.5 kcal/mol, barrier 70.6 ± 0.5 kcal/mol

---

CB(N)[CH:1]=[O:2].SC[CH2:4]C(Br)=[CH2:3]>>CB(N)[CH:1]([OH:2])[CH2:3]/C(Br)=[CH:4]/CS
broken C4–H5; formed C1–C3, O2–H5
ΔE -18.5 ± 0.8 kcal/mol, barrier 25.1 ± 0.8 kcal/mol

CB(N)[CH:1]=[O:2].SC[CH2:4]C(Br)=[CH2:3]>>CB(N)[CH2:1][O:2][CH2:3]/C(Br)=[CH:4]/CS
broken C4–H5; formed C1–H5, O2–C3
ΔE -8.5 ± 0.8 kcal/mol, barrier 40.5 ± 0.8 kcal/mol

C[B:1](N)[CH:2]=O.SCC[C:4](Br)=[CH2:3]>>C[B:1](N)[CH2:3][C:4](Br)(CCS)[CH:2]=O
broken B1–C2; formed B1–C3, C2–C4
ΔE -31.4 ± 0.8 kcal/mol, barrier 47.5 ± 0.8 kcal/mol

C=C(Br)C[CH2:3][SH:4].CB(N)[CH:1]=[O:2]>>C=C(Br)C[CH2:3][O:2][CH:1](B(C)N)[SH:4]
broken C3–S4; formed C1–S4, O2–C3
ΔE -10.9 ± 0.8 kcal/mol, barrier 67.0 ± 2.1 kcal/mol

CB(C=O)[NH2:1].SCC[C:3](Br)=[CH2:2]>>CB(C=O)[NH:1][CH2:2][CH:3](Br)CCS
broken N1–H4; formed N1–C2, H4–C3
ΔE -16.4 ± 0.8 kcal/mol, barrier 77.7 ± 0.8 kcal/mol

CB(C=O)[NH2:1].SCC[C:3](Br)=[CH2:2]>>CB(C=O)[NH:1][C:3](Br)(CCS)[CH3:2]
broken N1–H4; formed N1–C3, H4–C2
ΔE -16.2 ± 0.8 kcal/mol, barrier 77.9 ± 0.8 kcal/mol

---

CON=[C:2]=[C:3]=O.NN[CH:1]1C=C1>>CO/N=[CH:2]/[C:3](=O)[C:1]1(NN)C=C1
broken C1–H4; formed C1–C3, H4–C2
ΔE -52.9 ± 0.8 kcal/mol, barrier 42.0 ± 0.8 kcal/mol

---

CN/[CH:4]=C/[CH:3](C)[NH:2]C=[CH2:1]>>CN[CH:4](/C=[CH:3]/C)[CH2:1]C=[NH:2]
broken N2–C3; formed C1–C4
ΔE -2.9 ± 0.6 kcal/mol, barrier 39.4 ± 0.7 kcal/mol

C=CNC(C)/[CH:1]=C/[NH:2]C>>C=CNC(C)[CH2:1]/C=[N:2]/C
broken N2–H3; formed C1–H3
ΔE -3.5 ± 0.6 kcal/mol, barrier 66.2 ± 0.6 kcal/mol

CN/C=[CH:4]/[CH:3](C)[NH:2]C=[CH2:1]>>C([CH3:1])=[NH:2].CNC=[C:4]=[CH:3]C
broken N2–C3, C4–H5; formed C1–H5
ΔE 28.9 ± 0.6 kcal/mol, barrier 66.7 ± 0.7 kcal/mol

CN/[CH:4]=[CH:3]/C(C)[NH:2]C=[CH2:1]>>CN[C@@H:4]1[CH2:1]C=[N:2][C@@H](C)[CH2:3]1
broken N2–H5; formed C1–C4, C3–H5
ΔE -19.1 ± 0.7 kcal/mol, barrier 67.0 ± 0.6 kcal/mol

C=C[NH:1]C(C)/[CH:2]=C/NC>>C=C[N-:1]C(C)[CH2:2]/C=[NH+]\C
broken N1–H3; formed C2–H3
ΔE 54.6 ± 2.1 kcal/mol, barrier 69.5 ± 0.6 kcal/mol

---

C=C(C)C[OH+]C([CH3:1])=[O:2]>>C=C(C)C[OH+]C(=[CH2:1])[OH:2]
broken C1–H3; formed O2–H3
ΔE 20.6 ± 0.3 kcal/mol, barrier 83.8 ± 0.4 kcal/mol